Calculated reaction energies (gas phase, electronic energies; products apart; closed-shell steps only; ±3 kJ/mol)

Start: CCC[C@H]1CC[C@H](N)C(=O)C1
1. CCC[C@@H]1C=C(O)[C@@H](N)CC1; ΔE +36 kJ/mol  ([1,3] hydrogen shift)
2. C=C1O[C@@H](CCC)CC[C@@H]1N; ΔE +84 kJ/mol  ([1,3] shift of a group)
3. CCC[C@H]1CC[C@H](N)C1.[C-]#[O+]; ΔE +54 kJ/mol  (loss of carbon monoxide)

---

Start: C=C/C=C(\CC)C(C)F
1. CC[C@]1([C@@H](C)F)C=CC1; ΔE +46 kJ/mol  (ring closure (ring of 4))
2. C=C/C=C(/C=C)CC.F; ΔE +49 kJ/mol  (loss of hydrogen fluoride)
3. C/C=C\C1(C(C)F)CC1; ΔE +35 kJ/mol
4. C=C(/C=C\CC)C(C)F; ΔE +18 kJ/mol  ([1,5] shift of a group)
5. C/C=C\[C@]1(CC)C[C@@H]1F; ΔE +61 kJ/mol

---

Start: FC1=CC2=CSC1O2
1. Fc1coc(C=S)c1; ΔE -267 kJ/mol  (ring opening)
2. [O-]c1c[s+]cc(F)c1; ΔE -276 kJ/mol  (ring opening)